Calculated barriers (gas phase, no zero-point energy; closed-shell steps only; ±0.8 kcal/mol)

reactant: N#CC/C([O-])=N/COC(F)(F)F
product: [C-]#[N+]C/C([O-])=N/COC(F)(F)F
barrier: 65.2 kcal/mol